[R]CC(=O)SC with methanethiolate (addition): computed barriers for 5 substituents R (electronic energies, gas phase; relative to the pair in contact; lowest routes found; ±0.7 kcal/mol)

R = trifluoromethoxy: CSC(=O)COC(F)(F)F.C[S-] → CSC([O-])(COC(F)(F)F)SC

barrier, kcal/mol
CSC(=O)Cc1cccs1.C[S-] → CSC([O-])(Cc1cccs1)SC: 0.6
CSC(C)=O.C[S-] → CSC(C)([O-])SC: 0.7
CSC(=O)COC(F)(F)F.C[S-] → CSC([O-])(COC(F)(F)F)SC: 1.2
CSC(=O)CP(C)C.C[S-] → CSC([O-])(CP(C)C)SC: 8.3
CSC(=O)CO.C[S-] → CSC([O-])(CO)SC: 8.7